[R]C1=CCCS1(=O)=O ([1,5] hydrogen shift): computed barriers against R (electronic energies, gas phase; closed-shell steps only; lowest routes found; ±3 kJ/mol)

R = fluoromethyl: O=S1(=O)CCC=C1CF → O=S1(O)=C(CF)C=CC1

barrier, reaction energy (kJ/mol)
formyl: 234, 139
dihydroxyboryl: 245, 159
carbamoyl: 248, 162
difluoromethyl: 254, 165
propynyl: 256, 177
H: 258, 178
methylthio: 259, 174
phenyl: 261, 182
bromo: 263, 186
vinyl: 264, 181
cyclopropyl: 266, 190
oxiranyl: 266, 183
tert-butyl: 266, 195
hydroxymethyl: 268, 185
carboxymethyl: 269, 168
fluoromethyl: 270, 170
ethyl: 270, 195
2-oxopropyl: 270, 167
methyl: 271, 196
benzyl: 271, 193
propargyl: 276, 195
fluoro: 281, 210
2-hydroxyethyl: 282, 188